Computed reactions and their energies (gas phase, no zero-point energy; reactants and products apart; closed-shell steps only; from a machine-learned potential, ±0.6 kcal/mol)

reactant: COC(=O)[C@H](C)[C@H](C)N
product: CO/C(O)=C(\C)C(C)N
reaction energy: 24 kcal/mol

reactant: COC(=O)[C@H](C)[C@H](C)N
product: CC=N.CCC(=O)OC
reaction energy: 19 kcal/mol

reactant: C#CCOC(=N)Cc1ccc(Cl)cc1
product: C#CCO.N#CCc1ccc(Cl)cc1
reaction energy: 13 kcal/mol

reactant: C#CCOC(=N)Cc1ccc(Cl)cc1
product: C=C=COC(=N)Cc1ccc(Cl)cc1
reaction energy: 0 kcal/mol

reactant: C#CCOC(=N)Cc1ccc(Cl)cc1
product: C#CC=O.N=CCc1ccc(Cl)cc1
reaction energy: 24 kcal/mol

reactant: C#CCOC(=N)Cc1ccc(Cl)cc1
product: C#CCOC#N.Cc1ccc(Cl)cc1
reaction energy: 30 kcal/mol

reactant: C#CCOC(=N)Cc1ccc(Cl)cc1
product: C#CCOC1=N[C@H]2C=C(Cl)C=C[C@@H]2C1
reaction energy: 28 kcal/mol

reactant: CC1=C(S)COCN1
product: C[C@]12NCOC[C@H]1S2
reaction energy: 3 kcal/mol

reactant: CC1=C(S)COCN1
product: C=C(S)C(C)=N.C=O
reaction energy: 24 kcal/mol

reactant: CC1=C(S)COCN1
product: CC1=[NH+]COCC1[S-]
reaction energy: 30 kcal/mol

reactant: CC1=C(S)COCN1
product: C=C1NCOCC1=S.[H][H]
reaction energy: 38 kcal/mol

reactant: CC1=C(S)COCN1
product: C=N/C(C)=C(/S)CO
reaction energy: 13 kcal/mol

reactant: C=CCCC(=N)OCO
product: C=CCCC(N)=O.C=O
reaction energy: 2 kcal/mol

reactant: C=CCCC(=N)OCO
product: C=CCCC(=N)O.C=O
reaction energy: 13 kcal/mol

reactant: C=CCCC(=N)OCO
product: C=CCNC(=C)OCO
reaction energy: 17 kcal/mol

reactant: C=CCCC(=N)OCO
product: NC1(OCO)CC=CC1
reaction energy: -4 kcal/mol

reactant: C=CCCC(=N)OCO
product: CC1CC=C(OCO)N1
reaction energy: -2 kcal/mol

reactant: C=CCCC(=N)OCO
product: C=CC/C=C(/N)OCO
reaction energy: 11 kcal/mol

reactant: C#CSCC.C=C=Cc1nc[nH]n1
product: CCS/C=C/CC#Cc1nc[nH]n1
reaction energy: -37 kcal/mol

reactant: C#CSCC.C=C=Cc1nc[nH]n1
product: C=C(CC#Cc1nc[nH]n1)SCC
reaction energy: -37 kcal/mol

reactant: C#CSCC.C=C=Cc1nc[nH]n1
product: C=C=CC1(C(=C)SCC)N=CN=N1
reaction energy: -3 kcal/mol

reactant: CC(=N)OCO
product: C=O.CC(N)=O
reaction energy: 7 kcal/mol

reactant: CC(=N)OCO
product: CC(=O)NCO
reaction energy: -13 kcal/mol

reactant: CC(=N)OCO
product: C=O.CC(=N)O
reaction energy: 18 kcal/mol

reactant: CC(=N)OCO
product: CC#N.OCO
reaction energy: 12 kcal/mol

reactant: CC(=N)OCO
product: C=C=N.OCO
reaction energy: 40 kcal/mol

reactant: CC(=N)OCO
product: CC(=N)OC=O.[H][H]
reaction energy: 22 kcal/mol

reactant: CC#CC(O)S
product: CC#CC=S.O
reaction energy: 9 kcal/mol

reactant: CC#CC(O)S
product: CC#CC=O.S
reaction energy: 11 kcal/mol

reactant: CC#CC(O)S
product: CC(S)=C=CO
reaction energy: -2 kcal/mol

reactant: CC#CC(O)S
product: C/C=C(\S)C=O
reaction energy: -30 kcal/mol

reactant: CC#CC(O)S
product: C=C=C=CO.S
reaction energy: 27 kcal/mol

reactant: CC#CC(O)S
product: C#CC.OC=S
reaction energy: 10 kcal/mol

reactant: CC#CC(O)S
product: CC(O)=C=CS
reaction energy: -3 kcal/mol

reactant: CC#CC(O)S
product: CC1[C-]2C(O)[S+]21
reaction energy: 29 kcal/mol

reactant: CCC([SiH3])/C=C/Br
product: CC[C@H]1[SiH2][C@H]1CBr
reaction energy: 7 kcal/mol

reactant: CCC([SiH3])/C=C/Br
product: C=C.[SiH3]/C=C/CBr
reaction energy: 24 kcal/mol

reactant: CCC([SiH3])/C=C/Br
product: CC[C@H]1C[C@@H](Br)[SiH2]1
reaction energy: -6 kcal/mol

reactant: CCC([SiH3])/C=C/Br
product: Br.C#CC([SiH3])CC
reaction energy: 30 kcal/mol

reactant: CCC([SiH3])/C=C/Br
product: C/C=C\C([SiH3])CBr
reaction energy: -2 kcal/mol